Lowest calculated barriers found (gas phase, no zero-point energy; relative to separate molecules; products apart, ions in contact; closed-shell steps only; from a machine-learned potential)

**C[C@@H](OC#CO)[C@@]1(Cl)CCS1**
→ C=CC1(Cl)CCS1.O=C=CO: Ea = 141 ± 3 kJ/mol, reaction energy -32 ± 3 kJ/mol
→ C/C(OC#CO)=C1/CCS1.Cl: Ea = 176 ± 3 kJ/mol, reaction energy 77 ± 3 kJ/mol


**CCC1=CCCC(F)N1**
→ CCC1=CCCC=N1.F: Ea = 176 ± 3 kJ/mol, reaction energy 72 ± 3 kJ/mol
→ CCC1=NC=CCC1.F: Ea = 316 ± 3 kJ/mol, reaction energy 64 ± 3 kJ/mol
→ FC1CCCC2(CC2)N1: Ea = 347 ± 9 kJ/mol, reaction energy 65 ± 3 kJ/mol
→ CCC1=CC[CH-]C(F)[NH2+]1: Ea = 356 ± 3 kJ/mol, reaction energy 337 ± 3 kJ/mol
→ C/C=C1/[CH-]CCC(F)[NH2+]1: Ea = 365 ± 3 kJ/mol, reaction energy 293 ± 3 kJ/mol
→ CC/C=C(CC)\N=C\F: Ea = 463 ± 3 kJ/mol, reaction energy 85 ± 3 kJ/mol


**COC/N=N\C(N)OCO**
→ COCN/N=C/N.O=CO: Ea = 167 ± 3 kJ/mol, reaction energy -86 ± 3 kJ/mol
→ CO/C=N/N=C/OCO.N: Ea = 188 ± 3 kJ/mol, reaction energy -54 ± 3 kJ/mol
→ C=O.COC/N=N\C(N)O: Ea = 216 ± 3 kJ/mol, reaction energy 71 ± 3 kJ/mol
→ CO/C=N\N=C\N.OCO: Ea = 226 ± 3 kJ/mol, reaction energy -42 ± 3 kJ/mol
→ COC/N=N\C=N.OCO: Ea = 264 ± 3 kJ/mol, reaction energy 74 ± 3 kJ/mol


**O=C(C#CF)N1CC1**
→ FC#CC1=NCCO1: Ea = 183 ± 2 kJ/mol, reaction energy -67 ± 2 kJ/mol
→ C1=NC1.O=C=C=CF: Ea = 207 ± 2 kJ/mol, reaction energy 83 ± 2 kJ/mol
→ C=NCC(F)=C=C=O: Ea = 217 ± 2 kJ/mol, reaction energy -109 ± 2 kJ/mol
→ C=C/N=C(\O)C#CF: Ea = 237 ± 9 kJ/mol, reaction energy -30 ± 2 kJ/mol


**CC(C)C#CC(C)(C)CCS**
→ CC(C)/C=C1\SCCC1(C)C: Ea = 235 ± 9 kJ/mol, reaction energy -138 ± 3 kJ/mol
→ CC(C)C1=CC(C)(C)CCS1: Ea = 240 ± 9 kJ/mol, reaction energy -139 ± 3 kJ/mol
→ C=S.CC(C)C#CC(C)(C)C: Ea = 384 ± 3 kJ/mol, reaction energy 111 ± 3 kJ/mol
→ CC1=C(C(C)C)C1(C)CCS: Ea = 403 ± 9 kJ/mol, reaction energy 62 ± 3 kJ/mol
→ CC(C)/C=C1/CC1(C)CCS: Ea = 439 ± 3 kJ/mol, reaction energy 26 ± 3 kJ/mol


**O=CS.[CH2-][S+](C)C**
→ C[S+](C)C.O=C[S-]: Ea = -20 ± 2 kJ/mol, reaction energy -128 ± 2 kJ/mol
→ C[S+](C)CC([O-])S: Ea = 10 ± 2 kJ/mol, reaction energy -60 ± 2 kJ/mol


**CNC(S)CO/C=C/N**
→ C[NH2+]C([S-])CO/C=C/N: Ea = 113 ± 3 kJ/mol, reaction energy 58 ± 3 kJ/mol
→ C/N=C/CO/C=C/N.S: Ea = 177 ± 3 kJ/mol, reaction energy 68 ± 3 kJ/mol
→ CN[C@@H]1COC[C@@H](N)S1: Ea = 196 ± 3 kJ/mol, reaction energy -59 ± 3 kJ/mol
→ CN[C@@H]1CO[C@H](CN)S1: Ea = 219 ± 3 kJ/mol, reaction energy -74 ± 3 kJ/mol
→ CN1[C@H](CN)OC[C@@H]1S: Ea = 278 ± 3 kJ/mol, reaction energy -63 ± 3 kJ/mol
→ CNC(S)COCC=N: Ea = 289 ± 3 kJ/mol, reaction energy -5 ± 3 kJ/mol


**CNO/C=N\O.N#CC1NCS1**
→ CNO/C=N\OC(=N)C1NCS1: Ea = 154 ± 4 kJ/mol, reaction energy -49 ± 4 kJ/mol
→ CNO[C@@H](NO)N1CS[C@@H]1C#N: Ea = 191 ± 4 kJ/mol, reaction energy -56 ± 4 kJ/mol